Easiest reactions found, calculated (gas phase, no zero-point energy; machine-learned potential, ±3 kJ/mol)

Start: CC=C=C(OC)C(C)/N=C/N
* C/C=N/[C@@H](N)[C@@H](C)C#COC, ΔE = 72 kJ/mol, activation energy 194 kJ/mol  ([3,3] sigmatropic shift)
* COC1=C[C@@H](C)[C@@H](N)N=C1C, ΔE = -127 kJ/mol, activation energy 372 kJ/mol